Calculated reactions, lowest barriers found (gas phase, electronic energies; relative to separate molecules; products apart, ions in contact; closed-shell steps only; from a machine-learned potential)

Reactions of CC[C@H](C)[C@@]1(C)C/C1=N/C
- C=NC(=C)[C@H](C)[C@@H](C)CC: ΔE = -17 ± 1 kcal/mol, barrier 51 ± 2 kcal/mol


Reactions of N#CCCOCOCS
- C=S.N#CCCOCO: ΔE = 20 ± 1 kcal/mol, barrier 46 ± 1 kcal/mol
- C=CC#N.OCOCS: ΔE = 17 ± 1 kcal/mol, barrier 68 ± 1 kcal/mol
- SCOCOCC1C=N1: ΔE = 48 ± 1 kcal/mol, barrier 97 ± 2 kcal/mol
- N=C1CCOC1OCS: ΔE = 2 ± 1 kcal/mol, barrier 100 ± 1 kcal/mol
- N=C=CCOCOCS: ΔE = 28 ± 1 kcal/mol, barrier 101 ± 1 kcal/mol


Reactions of C=CC#CO/C(O)=C/Cl
- C=CC=C=O.O=C=CCl: ΔE = -16 ± 1 kcal/mol, barrier 29 ± 1 kcal/mol
- C=CC(=C=O)/C(O)=C/Cl: ΔE = -43 ± 1 kcal/mol, barrier 53 ± 2 kcal/mol  ([1,3] shift of a group)
- C=CC=C=O.OC#CCl: ΔE = 16 ± 1 kcal/mol, barrier 57 ± 1 kcal/mol


Reactions of C#CC#COC1CCNN1
- C#CC#C[O-].C1=[NH+]NCC1: ΔE = 7 ± 1 kcal/mol, barrier 8 ± 1 kcal/mol  (dissociation)
- C#CC=C=O.C1=NNCC1: ΔE = -20 ± 1 kcal/mol, barrier 10 ± 1 kcal/mol
- C#C/C=C1\OC2CCNN12: ΔE = -22 ± 1 kcal/mol, barrier 75 ± 1 kcal/mol


Reactions of C=C(O)C(C)(C)CC#CSC
- CSC#CCC(C)(C)C(C)=O: ΔE = -11 ± 1 kcal/mol, barrier 58 ± 1 kcal/mol  ([1,3] hydrogen shift)
- CSC#C[C@H]1C[C@@H](O)C1(C)C: ΔE = 5 ± 1 kcal/mol, barrier 82 ± 2 kcal/mol


Reactions of C=CO.COCOC
- C=COCOC.CO: ΔE = 2 ± 1 kcal/mol, barrier 55 ± 1 kcal/mol
- C=COC.COCO: ΔE = -1 ± 1 kcal/mol, barrier 72 ± 1 kcal/mol
- COCOCC(C)O: ΔE = -24 ± 1 kcal/mol, barrier 95 ± 1 kcal/mol  (addition)
- C/C=C\O.COCO: ΔE = -11 ± 1 kcal/mol, barrier 99 ± 1 kcal/mol